Computed reactions, easiest found (gas phase, electronic energies; relative to the pair in contact; products in contact; closed-shell steps only; from a machine-learned potential)

**C=C[O-].O=Cc1ccc(Cl)cc1**

| product | barrier (kcal/mol) | reaction energy (kcal/mol) |
|---|---|---|
| O=CCc1ccc(C=O)cc1.[Cl-] | 10.6 ± 0.8 | -51.6 ± 0.8 |
| O=CCC1C=C(C=O)[CH-]C=C1Cl | 15.9 ± 0.8 | 6.7 ± 0.8 |

* * *

**C=[O+]C.c1ccoc1**

| product | barrier (kcal/mol) | reaction energy (kcal/mol) |
|---|---|---|
| C=O.C[o+]1cccc1 | 50.7 ± 0.3 | 8.8 ± 0.3 |

* * *

**CC(C)(C)C=O.[Cl-]**

| product | barrier (kcal/mol) | reaction energy (kcal/mol) |
|---|---|---|
| C=C(C)C(C)O.[Cl-] | 61.5 ± 0.5 | 1.2 ± 0.5 |
| CC(C)=C[O-].CCl | 78.8 ± 0.5 | 40.9 ± 0.5 |
| C=C(C)C.C=O.[Cl-] | 95.7 ± 0.5 | 26.5 ± 0.5 |

* * *

**C=[NH2+].Fc1ccco1**

| product | barrier (kcal/mol) | reaction energy (kcal/mol) |
|---|---|---|
| F[C@@]12C=C[C@@H]([NH2+]C1)O2 | 4.5 ± 0.6 | -8.4 ± 0.6 |
| NCC1(F)C=CC=[O+]1 | 10.4 ± 0.6 | 4.5 ± 0.6 |
| C=N.FC1=[O+]CC=C1 | 15.0 ± 0.6 | 9.8 ± 0.6 |

* * *

**N#Cc1ccco1.O=P([O-])(O)O**

| product | barrier (kcal/mol) | reaction energy (kcal/mol) |
|---|---|---|
| N#CC1(OP(=O)([O-])O)CC=CO1 | 37.6 ± 0.8 | 5.0 ± 0.8 |
| N#CC1=CCC(OP(=O)([O-])O)O1 | 41.2 ± 0.8 | -1.3 ± 0.8 |
| N#C/C([O-])=C/C=C/OP(=O)(O)O | 44.1 ± 0.9 | 13.8 ± 0.8 |
| C=CO/C(C#N)=C\OP(=O)([O-])O | 78.4 ± 0.9 | 18.2 ± 0.8 |

* * *

**NCC=O.[Br-]**

| product | barrier (kcal/mol) | reaction energy (kcal/mol) |
|---|---|---|
| NC([O-])CBr | 58.0 ± 0.4 | 39.5 ± 0.5 |
| C=C=O.N.[Br-] | 102.5 ± 0.4 | 10.2 ± 0.4 |

* * *

**C#Cc1ccco1.[CH2-]C#N**

| product | barrier (kcal/mol) | reaction energy (kcal/mol) |
|---|---|---|
| [CH-]=C(CC#N)c1ccco1 | 12.3 ± 0.8 | -14.1 ± 0.8 |
| C#Cc1c[c-]co1.CC#N | 16.9 ± 0.7 | 11.2 ± 0.7 |
| C#C/C([O-])=C/C=C/CC#N | 36.7 ± 0.7 | -27.0 ± 0.7 |

* * *

**C[O-].c1coc(-c2cccs2)c1**

| product | barrier (kcal/mol) | reaction energy (kcal/mol) |
|---|---|---|
| CO.[c-]1ccsc1-c1ccco1 | 1.9 ± 0.8 | -1.0 ± 0.8 |
| COC1C=CS[C-]1c1ccco1 | 7.7 ± 0.8 | 3.4 ± 0.8 |